Isomers, calculated energies in kJ/mol (gas phase, no zero-point energy; best shapes found)

CC(C)=CCC(Cl)C(=O)F  0
C=C(C)CCC(Cl)C(=O)F  9 ± 3
CC1(C)CCC(Cl)=C(F)O1  26 ± 3
C=C(C)CC/C(Cl)=C(\O)F  102 ± 3

C[C@]1(O)CO[C@@](C)(F)C1  0
CC(=O)COC(C)(C)F  36 ± 3
COC(C)(F)CC(C)=O  45 ± 3
C=C(F)CC(C)(O)CO  86 ± 3

O=COC1CCOCC1  0
O[C@H]1O[C@@H]2CCO[C@H]1C2  33 ± 2
O=C[C@@H]1C[C@H](O)CCO1  51 ± 2
OC(O)C1CC=CCO1  57 ± 2
OC(O)C1C=CCCO1  58 ± 2
OCCC1CC=C(O)O1  65 ± 2
C=C[C@@H]1C[C@H](O)[C@@H](O)O1  67 ± 2
OCC[C@@H]1C=C[C@@H](O)O1  75 ± 2

C/C=C1\OC(C)=C[SiH2]1  0
CC#CO/C(C)=C\[SiH3]  210 ± 2
CC1=C[SiH2]C(C)[C]O1  217 ± 2

C=C(C)C(C)(N=O)OC  0
COC(CN=O)=C(C)C  7 ± 3
C=C(C)C1(OC)CN1O  40 ± 3
COC12CN1OC2(C)C  44 ± 3

C=C1N[C@H]2CCC=N[C@@]12C  0
C#C[C@]1(C)N[C@H]2CC[C@@H]1N2  49 ± 3
C#C[C@]1(C)N=CCC[C@@H]1N  51 ± 3
C=C1N2C=CC[C@H](N)[C@]12C  84 ± 3
C#CC(=C)C(N)CCC=N  111 ± 3
C#C/C(C)=N/CCCC=N  123 ± 3

C=C(NC)/C(CO)=N/N  0
C/N=C(C)\C(CO)=N\N  12 ± 3
CNC1COC/C1=N\N  13 ± 3

CC(=O)C1C=NC=C1Cl  0
CC(=O)[C@H]1[CH-][N+]#C[C@H]1Cl  289 ± 9
C/C([O-])=C1\C[N+]#CC1Cl  292 ± 9

CSC(=O)C(C)(F)C(C)=S  0
C=C(S)C(C)(F)C(=O)SC  11 ± 3
CS[C@]([O-])(F)[C@]1(C)[S+]=C1C  240 ± 3

NNC(N)(S)CO  0
N[NH2+]C(N)([S-])CO  27 ± 2
NNC([NH3+])([S-])CO  38 ± 2